Loss of methanol, calculated (gas phase, no zero-point energy; products apart; closed-shell steps only; ±0.6 kcal/mol)

(barrier, reaction energy; kcal/mol)
- COC(=S)C1(N)CC1 → CO.S=C1NC12CC2: 82, 57
- COC(C)C[BH2-]OC1=[NH+]C1(O)O → C=CC[BH2-]OC1=[NH+]C1(O)O.CO: 73, 25
- C=C(N)C/C(OC)=C1\CC1C → C=C(N)C=C=C1CC1C.CO: 79, 29
- CC[SiH2]C(C)(Cl)OC → C=C(Cl)[SiH2]CC.CO: 69, 17
- COC(N)(O)/C(Cl)=C/S → CO.N=C(O)/C(Cl)=C/S: 51, 10
- CO[C@H]1C[C@](C)(S)CCN1 → CC1(S)CC=NCC1.CO: 55, 15
- CO[C@]1(S)C[C@@H]1C → CC1CC1=S.CO: 45, 25
- COC1NN1 → C1=NN1.CO: 69, 34
- COC(=O)CNS → CO.O=C1CNS1: 53, 27
- CO[C@@H](C)N[C@@H](N)OC → C=CNC(N)OC.CO: 57, 20
- CO[C@@H](C)N[C@@H](N)OC → CO.COC(C)NC=N: 49, 12
- COC(S)C#CCC(C)=S → CC(=S)CC#CC=S.CO: 39, 13